Isomers by computed energy, kcal/mol (gas phase, electronic energies; best shapes found; machine-learned potential, ±0.6 kcal/mol)

C/C=C1/CCCSC1  0
CCC1(C2CC2)CS1  22
C/C=C(\CS)C1CC1  26

---

NC1=C(O)C(=O)SCN1  0
N=C1NCSC(O)=C1O  13
[NH2+]=C1NCSC(O)=C1[O-]  20
C=NC(=N)C(O)C(O)=S  27
C=[NH+]C(=N)/C(O)=C(/O)[S-]  39
N=C1NC[SH+]C([O-])=C1O  51

---

N#C/C=C/O[SiH3]  0
C=C(C#N)O[SiH3]  4
N#CC(=O)C[SiH3]  16
N#C[C@H]1O[C@H]1[SiH3]  44
N#CC(O)C=[SiH2]  46
N=C=COC=[SiH2]  91

---

C/C(C=O)=C/CO  0
CO/C=C/CC=O  9
COC=C=CCO  35
C#CC(CO)OC  35
COCC1=CCO1  37

---

C=C(C)/C=C1/CN=C(C)O1  0
C=C(C)/C=C\C=N\C(C)=O  6
CC(=O)N/C=C1\C=C(C)C1  7
C=C(C)C=C=CNC(C)=O  12
CC1=CC2=CNC(C)(C1)O2  37

---

C/C=N/C(=C/P)CO  0
C=CN/C(=C/P)CO  1
C/C=N/C(C=P)CO  2
C[C@H]1N=C(CO)[C@@H]1P  3
CC=[N+]=C(C[O-])CP  49